Isomers by computed energy, kcal/mol (gas phase, electronic energies; best shapes found; from a machine-learned potential)

CC1=NSCN=C1  0.0
CC1=CN=CSN1  3.1 ± 0.5
CC(=N)/C=N\C=S  9.0 ± 0.5
C=C1C=NCSN1  9.4 ± 0.5
CC1C=N[CH-][S+]=N1  17.1 ± 0.5
CC1=NSCN[C]1  32.9 ± 0.5

---

S=CC1=C/C(=C/Cl)C1  0.0
C=C(C=C=C=S)CCl  4.8 ± 0.6
S=C=C1C=C(CCl)C1  7.2 ± 0.6
C=C1C=C([C]SCl)C1  23.9 ± 0.6
S=C1[C@H]2C(CCl)=C[C@@H]12  29.7 ± 0.6
S=CC1=CC(CCl)=C1  30.7 ± 2.1
ClCC1=CC2=C(C1)S2  32.5 ± 0.6

---

Cl/C=C/C=C1CNC1  0.0
C=CC(Cl)C1=CNC1  4.5 ± 0.6
ClC1C=CC12CNC2  7.8 ± 0.6

---

CC(=O)PCN=C=S  0.0
CC1OC(S)=NC=P1  8.8 ± 0.6
C/C=P/C=N\C(=O)S  11.5 ± 0.6
CC(O)/P=C\N=C=S  13.0 ± 0.6
C=CP/C=N\C(=O)S  15.6 ± 0.6
CC1OC(=S)N=CP1  15.7 ± 0.6